Loss of hydrogen cyanide, calculated reaction energy (gas phase, no zero-point energy; products apart; closed-shell steps only; ±0.6 kcal/mol)

reaction energy in kcal/mol
C=N[C@@](C)(P)C1=C(C)N[C@H]1C | C#N.C/C(P)=C1/[C@H](C)N[C@@H]1C | 0.1
CCC(=O)C(F)OC#N | C#N.CCC(=O)C(=O)F | -10.5
C=NC(OC)C(=C)N | C#N.CO/C=C(\C)N | 6.2
C=NCC(=O)CC | C#N.C=C(O)CC | 10.4
C=NC(C)(S)/C=C(/N)O | C#N.C/C(S)=C\C(N)O | 13.1